Partners for C=C(C)/C=C/O: lowest computed barriers found (gas phase, electronic energies; reactants and products apart)

- diazomethane → C=C(C)[C@H]1CN=N[C@@H]1O (barrier 0.82 ± 0.03 eV, reaction energy -1.39 ± 0.03 eV)
- hydroxylamine → C=C(C)CC=O.[NH3+][O-] (barrier 0.94 ± 0.02 eV, reaction energy +0.90 ± 0.02 eV)
- 2-methoxybutadiene → C=C(OC)[C@H]1CC(C)=C[C@H](O)C1 (barrier 1.04 ± 0.02 eV, reaction energy -1.73 ± 0.02 eV)
- 1-methoxybutadiene → CO/C=C/[C@H]1CCC(C)=C[C@@H]1O (barrier 1.13 ± 0.02 eV, reaction energy -1.61 ± 0.02 eV)
- vinyl alcohol → CC1=C[C@H](O)C[C@@H](O)C1 (barrier 1.21 ± 0.02 eV, reaction energy -1.66 ± 0.02 eV)
- furan → CC1=C[C@H](O)[C@@H]2OC=C[C@@H]2C1 (barrier 1.25 ± 0.02 eV, reaction energy -1.04 ± 0.02 eV)
- hydrogen fluoride → C=C(C)CC(O)F (barrier 1.76 ± 0.02 eV, reaction energy -0.66 ± 0.02 eV)
- pyridine → C/C(=C/CO)Cc1ccncc1 (barrier 1.94 ± 0.09 eV, reaction energy -0.75 ± 0.04 eV)
- methanol → C=C(C)CC=O.CO (barrier 1.97 ± 0.02 eV, reaction energy -0.17 ± 0.01 eV)
- trimethylamine → CC(C)=CC(O)CN(C)C (barrier 1.97 ± 0.03 eV, reaction energy -0.91 ± 0.03 eV)